Lowest calculated barriers found (gas phase, electronic energies; relative to separate molecules; products apart, ions in contact; closed-shell steps only)

Reactions of CCC1=C(C)C(=O)SCN1

| product | reaction energy (kcal/mol) | barrier (kcal/mol) | kind |
|---|---|---|---|
| C=N/C(CC)=C(/C)C(=O)S | +23 ± 1 | 50 ± 1 |  |
| C=S.CCC(=N)C(C)=C=O | +48 ± 1 | 55 ± 1 | retro-[4+2] cycloaddition |
| CC/C(=N/CS)C(C)=C=O | +30 ± 1 | 57 ± 1 |  |

Reactions of N#CN1CC1N.N=C=C(S)C=O

| product | reaction energy (kcal/mol) | barrier (kcal/mol) | kind |
|---|---|---|---|
| N=C(C(=N)N1CC1N)C(=S)C=O | -21 ± 1 | 28 ± 1 | addition |
| N#C[N+]1=CC1N.N=C/C(S)=C\[O-] | +50 ± 2 | 60 ± 2 | hydrogen transfer between molecules |

Reactions of C=C1N=C(C(=C)C#N)[C]N1

| product | reaction energy (kcal/mol) | barrier (kcal/mol) | kind |
|---|---|---|---|
| C=C=NC(=C=N)C(=C)C#N | +9 ± 1 | 38 ± 1 | ring opening |
| C=C1N=CC(C(=C)C#N)=N1 | -34 ± 1 | 46 ± 1 | [1,2] hydrogen shift |
| C=C(C#N)C1=C=NC(C)=N1 | +28 ± 2 | 82 ± 2 | [1,6] hydrogen shift |

Reactions of CB1C(F)=C1C#CCl

| product | reaction energy (kcal/mol) | barrier (kcal/mol) | kind |
|---|---|---|---|
| C=BC(F)=C=C=CCl | +25 ± 1 | 56 ± 1 |  |
| CB(F)C#CC#CCl | -48 ± 1 | 63 ± 1 |  |
| CB(C#CF)C#CCl | +7 ± 1 | 64 ± 1 |  |
| C=B/C(C#CCl)=C/F | +16 ± 1 | 72 ± 1 |  |
| C=B/C(F)=C/C#CCl | +19 ± 1 | 77 ± 1 |  |
| FC1=C=C=C(Cl)CB1 | +14 ± 1 | 87 ± 1 |  |

Reactions of C/N=C(\C)C(C)N(C)C

| product | reaction energy (kcal/mol) | barrier (kcal/mol) | kind |
|---|---|---|---|
| C/C=N\C.C=CN(C)C | +24 ± 1 | 91 ± 1 |  |

Reactions of C=C=CCON.N=C=C=CO

| product | reaction energy (kcal/mol) | barrier (kcal/mol) | kind |
|---|---|---|---|
| NC#CC(O)C=C=CCON | -17 ± 1 | 60 ± 1 | addition |

Reactions of CCC(F)(Cl)CO

| product | reaction energy (kcal/mol) | barrier (kcal/mol) | kind |
|---|---|---|---|
| C/C=C(\F)CO.Cl | +22 ± 1 | 49 ± 1 | loss of hydrogen chloride |
| CC/C(F)=C/O.Cl | +19 ± 1 | 57 ± 1 | loss of hydrogen chloride |
| CCC(F)C=O.Cl | +13 ± 1 | 62 ± 1 | loss of hydrogen chloride |
| C/C=C(/Cl)CO.F | +18 ± 1 | 62 ± 1 | loss of hydrogen fluoride |
| CCC(O)(F)CCl | -8 ± 1 | 62 ± 1 |  |
| CC/C(Cl)=C\O.F | +16 ± 1 | 69 ± 1 | loss of hydrogen fluoride |
| CC(F)(CO)CCl | 0 ± 1 | 78 ± 1 |  |

Reactions of CC12NC1=C2F.CCS/C=C\Cl

| product | reaction energy (kcal/mol) | barrier (kcal/mol) | kind |
|---|---|---|---|
| CCSC[C@H](Cl)[C@@]1(F)C2=N[C@]21C | -39 ± 1 | 18 ± 1 | addition |